Addition, calculated reaction energy and barrier (electronic energies, gas phase; relative to separate molecules; closed-shell steps only)

reaction energy, barrier in kcal/mol
- C#C/C=C/CCl.P → C=C=CC(P)CCl: -23.7 ± 0.5, 37.7 ± 2.1
- Br.N#C/C=C\CCl → N#CC(Br)CCCl: -16.6 ± 0.5, 43.9 ± 2.1
- Br.NC(=O)/C=C\CCl → NC(=O)C(Br)CCCl: -21.2 ± 0.6, 35.5 ± 0.6
- C=P.ClC/C=C\c1cccs1 → PCC(/C=C/Cl)c1cccs1: -20.7 ± 0.8, 25.4 ± 0.8
- ClC/C=C/C1CC1.F → FC(CCCl)C1CC1: -13.4 ± 0.6, 44.0 ± 0.6
- ClC/C=C/C1CO1.O=CO → O=CO[C@@H](CCl)C[C@@H]1CO1: -15.7 ± 0.7, 38.9 ± 0.7
- F/C=C\CCl.NO → ONC(F)CCCl: -26.3 ± 0.5, 43.4 ± 0.5
- Cc1ccc(/C=C/CCl)cc1.NO → Cc1ccc(C(CCCl)ON)cc1: -16.5 ± 0.9, 46.8 ± 0.9
- C#CC(O)(O)O.O=NCCl → OC(O)(O)/C=C/O/N=C\Cl: -51.3 ± 0.7, 29.4 ± 0.7
- ClC/C=C/c1ccc(Cl)cc1.F → FC(/C=C1/C=CC(Cl)=CC1)CCl: 19.6 ± 0.9, 61.2 ± 0.9
- BO.CC/C=C/CCl → CCCC(BO)CCl: -31.9 ± 0.6, 12.0 ± 0.6
- C=P.CC(=O)N/C=C/CCl → C=PC(C)(O)N/C=C/CCl: 3.8 ± 0.7, 50.0 ± 0.7
- COc1ccc(/C=C\CCl)cc1.NO → COc1ccc(C(CCCl)ON)cc1: -17.5 ± 1.0, 48.7 ± 1.0
- C#CC/C=C/CCl.O → C#CCCC(O)CCl: -15.7 ± 0.6, 57.0 ± 0.6
- CCO.F/C=C\CCl → CCOC(CF)CCl: -17.4 ± 0.6, 58.3 ± 0.6